[1,3] hydrogen shift: 25 computed examples (electronic energies, gas phase; closed-shell steps only)

barrier in kcal/mol
CCC#C/C(N)=C\F → CCC#C/C([NH3+])=[C-]\F: 63.2 ± 0.6
C[SiH2]C(F)=S → C/[SiH]=C(/F)S: 63.0 ± 0.4
C/C(=C/C(=O)S)CP → C/C(=C/C(O)=S)CP: 30.2 ± 0.6
CCC(=O)C=C(Cl)Cl → CCC(O)=C=C(Cl)Cl: 62.8 ± 0.6
CC1=NC(N)C=N1 → C=C1N=CC(N)N1: 80.6 ± 0.5
C=C1OC(Br)CC1=C=S → C=C1OC(Br)C=C1C=S: 77.8 ± 0.7
C[SiH2]C(F)=S → C/[SiH]=C(\F)S: 61.2 ± 0.3
CC[C@@]1(C)C[C@@]1(N)S → CC[C@@]1(C)C[C@@]1([NH3+])[S-]: 32.8 ± 0.6
OC=C=C1BCN=N1 → O=C/C=C1\BCN=N1: 49.9 ± 0.6
CC(=O)/C=C(/[O-])CCC(C)=O → CC(=O)C/C=C(\[O-])CC(C)=O: 74.5 ± 0.5
COOCC(N)=O → COOCC(=N)O: 47.1 ± 0.5
CC(F)C(=N)S → C/C(F)=C(\N)S: 87.6 ± 0.5
CCC(=N)C(N)Cl → CC/C(N)=C(\N)Cl: 71.8 ± 0.5
C=C(F)C(N)(F)CCC → C=C(F)C([NH3+])(F)[CH-]CC: 83.3 ± 0.6
C=CNC(C)C#COC → C/C=N/C(C)C#COC: 63.6 ± 0.6
C/C(O)=C/CCC=N → C/C(O)=C/C/C=C/N: 68.4 ± 0.6
CCC(C)C(=O)Cl → CC/C(C)=C(\O)Cl: 80.6 ± 0.5
COC1(CN)[SH+][BH-]1C → C[OH+]C1(CN)S[BH-]1C: 33.1 ± 0.6
C/C([SiH3])=C1\[SiH2]O[SiH](C)S1 → [CH2-][SiH]1[OH+][SiH2]/C(=C(\C)[SiH3])S1: 79.6 ± 0.6
C=NC(C)C=O → C=N/C(C)=C/O: 69.8 ± 0.4
C=C(OC)OC(C)(N)CC=O → C=C(OC)OC(C)(N)/C=C/O: 68.7 ± 0.8
C[C@@H]1C[C@H]1[C@@H](C)C=O → C/C(=C\O)[C@@H]1C[C@H]1C: 74.9 ± 0.3
CCC[Si@@]1(F)CC[C@H](C)C1=O → CCC[Si]1(F)CCC(C)=C1O: 72.7 ± 0.8
CC(=O)[C@@H](F)[C@@H](O)Cl → C=C(O)[C@@H](F)[C@@H](O)Cl: 72.8 ± 0.6
O=C1NC/C1=N\O → O/N=C1\CN=C1O: 63.7 ± 0.5